Lowest calculated barriers found (gas phase, electronic energies; relative to separate molecules; products apart, ions in contact)

From OC[N+]#C[SiH3]

| product | reaction energy (kcal/mol) | barrier (kcal/mol) | kind |
|---|---|---|---|
| C1=NC[OH+][SiH2]1 | -13.9 ± 0.4 | 49.0 ± 0.4 |  |
| [C-]#[N+]C[OH+][SiH3] | 22.8 ± 0.3 | 49.2 ± 0.4 | [1,4] shift of a group |
| N#C[SiH2]C=[OH+].[H][H] | 44.4 ± 0.4 | 97.5 ± 0.3 | loss of hydrogen |

From CCP(N)CO.PC1C=C1

| product | reaction energy (kcal/mol) | barrier (kcal/mol) | kind |
|---|---|---|---|
| CCP(N)CO[C@H]1C[C@H]1P | -44.4 ± 0.7 | 39.4 ± 0.7 | addition |
| C=P(=N)CC.O[C@H]1C[C@H]1P | -10.3 ± 0.7 | 45.8 ± 0.9 |  |